Computed reactions, easiest found (electronic energies, gas phase; reactants and products apart; closed-shell steps only; machine-learned potential)

CCP/C=C\N.O=C=C(Br)OP

| product | barrier (kJ/mol) | reaction energy (kJ/mol) |
|---|---|---|
| CC/P=C/C(N)O/C=C(\Br)OP | 51 ± 4 | -73 ± 4 |
| CCP[C@@H]1[C@H](N)C(=O)[C@]1(Br)OP | 56 ± 4 | -165 ± 4 |

N=C1CNSS1.OCCC(O)F

| product | barrier (kJ/mol) | reaction energy (kJ/mol) |
|---|---|---|
| N=C(CNSS)OC(F)CCO | 198 ± 4 | -41 ± 4 |

C=CNC(C#CC)C=C

| product | barrier (kJ/mol) | reaction energy (kJ/mol) |
|---|---|---|
| C=CC=C=C(C)CC=N | 143 ± 3 | -51 ± 3 |
| C=CNC1=CCC(C)=C1 | 265 ± 3 | -168 ± 3 |
| C#C.C=CNC=C=CC | 293 ± 3 | 160 ± 3 |
| C=CC1=C=C(C)C(C)N1 | 343 ± 9 | 18 ± 3 |
| C=CC1/C(=C\C)N1C=C | 369 ± 3 | 26 ± 3 |

C=CC(O)N/C=C/CN

| product | barrier (kJ/mol) | reaction energy (kJ/mol) |
|---|---|---|
| N=CC(CN)C/C=C\O | 169 ± 3 | -24 ± 3 |
| N=CC(CN)C/C=C/O | 183 ± 3 | -16 ± 3 |
| C=C=CN/C=C/CN.O | 270 ± 3 | 115 ± 3 |
| C=C=CO.N=CCCN | 290 ± 3 | 135 ± 3 |
| C=CC(O)/N=C/CCN | 292 ± 3 | -12 ± 3 |
| C[C@H]1[C@@H](CN)C=N[C@@H]1O | 314 ± 3 | -94 ± 3 |
| C=C[C@@H]1NC[C@H](CN)O1 | 321 ± 3 | -29 ± 3 |
| C=C/C=N\C(O)C=C.N | 330 ± 3 | 53 ± 3 |

C=C1C(=O)CCC=C1C

| product | barrier (kJ/mol) | reaction energy (kJ/mol) |
|---|---|---|
| CC1=C(C)C(=O)CC=C1 | 298 ± 2 | -17 ± 2 |
| C=C/C(C)=C1/CCC1=O | 333 ± 9 | 95 ± 2 |

C=C(O)C(=O)C(=C)C(C)C

| product | barrier (kJ/mol) | reaction energy (kJ/mol) |
|---|---|---|
| C=C1OC(C)(C(C)C)C1=O | 267 ± 2 | 36 ± 2 |
| C#CO.CC(=C=O)C(C)C | 362 ± 2 | 248 ± 2 |
| C=C(C=O)C(C)C.C=C=O | 432 ± 2 | 93 ± 2 |

C=CC(N/C=C/[SiH3])C(C)C

| product | barrier (kJ/mol) | reaction energy (kJ/mol) |
|---|---|---|
| C=CC(/N=C/C[SiH3])C(C)C | 265 ± 3 | -11 ± 3 |
| C=C=CC(C)C.N=CC[SiH3] | 288 ± 3 | 122 ± 3 |

ClC1=CNOC1.O=CCC[SiH3]

| product | barrier (kJ/mol) | reaction energy (kJ/mol) |
|---|---|---|
| O[C@@H](CC[SiH3])[C@]1(Cl)C=NOC1 | 84 ± 3 | -140 ± 3 |
| [SiH3]C/C=C\O[C@@H]1NOC[C@H]1Cl | 142 ± 3 | -65 ± 3 |
| [SiH3]CCCOC1(Cl)C=NOC1 | 156 ± 3 | -99 ± 3 |
| [SiH3]C/C=C/O[C@@H]1NOC[C@H]1Cl | 157 ± 3 | -57 ± 3 |
| O[C@@H](CC[SiH3])[C@@H]1NOC=C1Cl | 162 ± 3 | -77 ± 3 |
| [SiH3]C/C=C/OC1(Cl)CNOC1 | 176 ± 3 | -51 ± 3 |